Computed reactions and their energies (gas phase, electronic energies; products apart; from a machine-learned potential, ±0.6 kcal/mol)

reaction, reaction energy (kcal/mol)
C=C(F)N(C=S)CN>>NC[N+]1=C(F)CC1[S-]  32.7
C=C(F)N(C=S)CN>>C/C(F)=N/C=S.C=N  24.5
C=C(F)N(C=S)CN>>C/C(F)=N\C=S.C=N  20.3
C=C(F)N(C=S)CN>>C=C(F)N1CNC1S  24.4
C=C(F)N(C=S)CN>>F[C-]1C[NH2+]CN1C=S  61.1